Computed activation energies (gas phase, electronic energies; relative to separate molecules; machine-learned potential, ±0.9 kcal/mol)

Reactant: CNC#CN=O.OC1=CBCC1
Product: CN/C(=C\N=O)B1C=C(O)CC1
Barrier: 8.2 kcal/mol

Reactant: CNC#CN=O.OC1=CBCC1
Product: CNC=C=[N+]([O-])C1CBC=C1O
Barrier: 29.6 kcal/mol